Calculated reactions, lowest barriers found (electronic energies, gas phase; products apart; machine-learned potential, ±3 kJ/mol)

{
 "reactant": "C=C1O[C@@H](C)[C@H]1C(=N)O",
 "reactions_kj_mol": [
  {
   "product": "C=C1O[C@@H](C)[C@H]1C(N)=O",
   "barrier": 146,
   "reaction_energy": -50,
   "type": "[1,3] hydrogen shift"
  },
  {
   "product": "CC1=CC(C)O1.N=C=O",
   "barrier": 167,
   "reaction_energy": 41,
   "type": "loss of isocyanic acid"
  },
  {
   "product": "C=COC(=C)/C=C(\\N)O",
   "barrier": 229,
   "reaction_energy": 46
  },
  {
   "product": "C/C=C\\C(=N)O.C=C=O",
   "barrier": 245,
   "reaction_energy": 45,
   "type": "retro-[2+2] cycloaddition"
  },
  {
   "product": "C=C1CC(C)O1.N=C=O",
   "barrier": 354,
   "reaction_energy": 25,
   "type": "loss of isocyanic acid"
  }
 ]
}